Calculated reactions (electronic energies, gas phase; closed-shell steps only)

Reactions of NC[C@H]1CC[C@@H]1Cl
→ Cl.NCC1=CCC1: barrier 60.2 ± 0.5 kcal/mol
→ Cl.NCC1C=CC1: barrier 62.5 ± 0.5 kcal/mol
→ C=C1CCC1Cl.N: barrier 68.8 ± 0.5 kcal/mol

Reactions of CCC1=CC(CC)N1C
→ CC/C=C/C(CC)=N/C: barrier 29.4 ± 0.6 kcal/mol

Reactions of C[Si](C)(C)C1CCC1
→ C=C.C=C[Si](C)(C)C: barrier 63.0 ± 2.1 kcal/mol
→ C=CC(C)[Si](C)(C)C: barrier 77.4 ± 2.1 kcal/mol
→ C=CC=C.C[SiH](C)C: barrier 89.4 ± 2.1 kcal/mol
→ C.C=[Si](C)C1CCC1: barrier 92.7 ± 0.6 kcal/mol
→ C1=CCC1.C[SiH](C)C: barrier 95.5 ± 0.6 kcal/mol
→ C.C[Si]1(C)[C@@H]2C[C@H]1C2: barrier 98.2 ± 0.6 kcal/mol
→ C.C[Si]1(C)[C@H]2CC[C@H]21: barrier 99.7 ± 0.6 kcal/mol